Isomers by computed energy, kJ/mol (gas phase, electronic energies; best shapes found; ±3 kJ/mol)

| isomer | energy |
|---|---|
| CC#C/C(F)=N\OCO | 0 |
| CC1=C(/C(F)=N\O)C1O | 35 |
| CO/N=C(/F)C#CCO | 56 |
| OCC1=C(/C(F)=N\O)C1 | 61 |
| CC(=C=C(F)N=O)CO | 70 |

| isomer | energy |
|---|---|
| S/C=C1\C=CNCC1 | 0 |
| S=CC1=CCNCC1 | 18 |
| C=NCCC(=C)C=S | 96 |

| isomer | energy |
|---|---|
| O=C1[C@H](F)C[C@@H]2C[C@]12[SiH3] | 0 |
| O=C=C([SiH3])C[C@H]1C[C@@H]1F | 80 |
| FC1O/C1=C1/CCC[SiH2]1 | 80 |
| C=CC/C([SiH3])=C1/OC1F | 178 |

| isomer | energy |
|---|---|
| CC1=CC(C=O)=C(C(=O)O)C1 | 0 |
| CC1=CC(C(=O)O)C(C=O)=C1 | 11 |
| C=C1C=C(C=O)C(C(=O)O)C1 | 21 |
| CC1=CC(=C=O)C(=C(O)O)C1 | 128 |